Loss of formaldehyde, calculated (gas phase, electronic energies; products apart; closed-shell steps only)

reaction energy, barrier in kcal/mol
CCC1=CON1SCO → C=O.CC/C(C=O)=[NH+]\[S-]: -37.6 ± 0.7, 24.2 ± 0.6
CC1(CO)CCC=C1Cl → C=O.CC1=C(Cl)CCC1: 19.2 ± 0.6, 46.7 ± 0.6
CC[C@@]1(C)C[C@@H]1C#COCO → C=O.CC[C@@]1(C)C[C@@H]1C=C=O: -12.5 ± 0.5, 24.8 ± 0.4
CO[C@@]1(O)C[C@H](C)OC1=C=O → C=O.CC1CC(O)=C(C=O)O1: 5.0 ± 0.5, 46.5 ± 0.4
C/C(=C(\O)OCCl)C(C)Cl → C/C(=C(\O)Cl)C(C)Cl.C=O: 14.1 ± 0.7, 67.7 ± 0.7
CON(C)/C(CCl)=C(/C)O → C/N=C(\CCl)C(C)O.C=O: -17.4 ± 0.7, 23.8 ± 0.7
C[C@@H]1C[C@@H](CO)P(C)C1 → C=O.CC1CCP(C)C1: 20.0 ± 0.6, 91.2 ± 0.6
COC1(N=O)CCC1=O → C=O.O=C1CC/C1=N/O: -1.4 ± 0.7, 43.9 ± 0.6
C=C=CC(C)(CN)CO → C=C=CC(C)CN.C=O: 23.6 ± 0.6, 85.1 ± 0.6
COC(C)(C)COC(C)CO → C=O.CC(C)COC(C)CO: 13.2 ± 0.5, 90.5 ± 2.0
CC(=O)C(O)(CO)NS → C/C(O)=C(\O)NS.C=O: 37.8 ± 0.6, 45.3 ± 0.6
O=C(F)C(=S)CO → C=O.OC(F)=C=S: 58.3 ± 0.5, 60.7 ± 0.5
CO[C@@H](CCO)[C@@H](C)O → C=O.CO[C@@H](C)[C@@H](C)O: 17.9 ± 0.4, 89.8 ± 0.4
COC(CC=O)/C(C)=C/Br → C=C(OC)/C(C)=C/Br.C=O: 24.3 ± 0.7, 70.4 ± 0.7
C=NC(=C=COC)CO → C#CC(CO)N=C.C=O: 15.2 ± 0.6, 55.4 ± 0.7